Easiest reactions found, calculated (electronic energies, gas phase; products apart, ions in contact; closed-shell steps only)

CCO[SiH2]OC(F)(F)F

| product | barrier (kJ/mol) | reaction energy (kJ/mol) | kind |
|---|---|---|---|
| CCO[SiH2]F.O=C(F)F | 149 ± 3 | -4 ± 3 |  |
| C=C.O[SiH2]OC(F)(F)F | 290 ± 3 | 71 ± 3 | loss of ethylene |
| CC=O.FC(F)(F)O[SiH3] | 338 ± 3 | 200 ± 3 | loss of acetaldehyde |
| C=CO[SiH2]OC(F)(F)F.[H][H] | 494 ± 3 | 152 ± 3 | loss of hydrogen |


C=C=CCOCSN

| product | barrier (kJ/mol) | reaction energy (kJ/mol) | kind |
|---|---|---|---|
| C=CC=C.NSC=O | 189 ± 2 | -72 ± 2 | loss of butadiene |
| C=C=CC[O+]=C.N[S-] | 248 ± 9 | 236 ± 9 | dissociation |
| C=C=CCOC=S.N | 256 ± 2 | -17 ± 2 | loss of ammonia |
| C#CC=C.NSCO | 295 ± 2 | 59 ± 2 |  |
| C=C=C=C.NSCO | 308 ± 2 | 94 ± 2 |  |
| C=C1CCOCSN1 | 333 ± 2 | -124 ± 2 |  |


C/N=C(\C)[C@@H]1C[C@@H]1C

| product | barrier (kJ/mol) | reaction energy (kJ/mol) | kind |
|---|---|---|---|
| C=CC/C=C(\C)NC | 219 ± 2 | -2 ± 2 |  |


NCO[SiH3]

| product | barrier (kJ/mol) | reaction energy (kJ/mol) | kind |
|---|---|---|---|
| C=O.N[SiH3] | 165 ± 1 | 109 ± 1 | loss of formaldehyde |
| C=N.O[SiH3] | 208 ± 1 | 70 ± 1 |  |
| NC=O.[SiH4] | 267 ± 1 | 110 ± 1 |  |


C=C(/C=N/C)C(C)N

| product | barrier (kJ/mol) | reaction energy (kJ/mol) | kind |
|---|---|---|---|
| C=C=CNC.CC=N | 244 ± 2 | 172 ± 2 |  |
| C=CC(=C)/C=N/C.N | 320 ± 2 | 69 ± 2 | loss of ammonia |
| C/N=C/[C@@]1(C)C[C@@H]1N | 330 ± 9 | 35 ± 2 |  |


CO[C@@H](F)[C@H](C=O)SC

| product | barrier (kJ/mol) | reaction energy (kJ/mol) | kind |
|---|---|---|---|
| C=S.COC(F)/C=C\O | 200 ± 3 | 128 ± 3 |  |
| CO/C=C(/C=O)SC.F | 207 ± 3 | 54 ± 3 | loss of hydrogen fluoride |
| CF.CSC(C=O)C=O | 341 ± 3 | 65 ± 3 | loss of fluoromethane |
| CO[C@H](C=O)[C@@H](F)SC | 366 ± 3 | 36 ± 3 |  |
| C.CSC(C=O)C(=O)F | 436 ± 3 | -31 ± 3 | loss of methane |


CCCCC(C)(O)Cl

| product | barrier (kJ/mol) | reaction energy (kJ/mol) | kind |
|---|---|---|---|
| CCCCC(C)=O.Cl | 129 ± 2 | 35 ± 2 | loss of hydrogen chloride |
| C=C(O)CCCC.Cl | 157 ± 2 | 84 ± 2 | loss of hydrogen chloride |
| CCC/C=C(/C)O.Cl | 164 ± 2 | 79 ± 2 | loss of hydrogen chloride |
| C=C(Cl)CCCC.O | 316 ± 2 | 78 ± 2 | loss of water |
| CCC/C=C(\C)Cl.O | 324 ± 2 | 74 ± 2 | loss of water |
| CCCC(C)(Cl)CO | 473 ± 3 | 14 ± 2 |  |


S=C=C1OCC1Br

| product | barrier (kJ/mol) | reaction energy (kJ/mol) | kind |
|---|---|---|---|
| S=C(Br)C1=CCO1 | 155 ± 2 | -43 ± 2 | [1,3] shift of a group |
| S=CC1=C(Br)CO1 | 368 ± 9 | -27 ± 2 | [1,3] hydrogen shift |